Computed activation energies (electronic energies, gas phase; closed-shell steps only; ±0.04 eV)

{
  "reactant": "COCCNC(=O)C(N)c1ccco1",
  "reactions_ev": [
    {
      "product": "COCC/N=C(/O)C(N)c1ccco1",
      "barrier": 2.42,
      "type": "[1,3] hydrogen shift"
    }
  ]
}